Calculated reactions, lowest barriers found (gas phase, no zero-point energy; reactants and products apart; from a machine-learned potential, ±3 kJ/mol)

From C=CO[C@@]1(Cl)C(=O)N[C@@]1(C)Cl
1. C=COC1(Cl)C(=O)N=C1C.Cl; barrier 183 kJ/mol, reaction energy 96 kJ/mol  (loss of hydrogen chloride)
2. C=COC(Cl)=C=O.CC(=N)Cl; barrier 228 kJ/mol, reaction energy 183 kJ/mol  (retro-[2+2] cycloaddition)


From N=C(CS)CCl.NN1C(=O)P1F
1. N=C(CCl)CSC1(O)N(N)P1F; barrier 105 kJ/mol, reaction energy -43 kJ/mol  (addition)